Calculated reactions (gas phase, no zero-point energy; relative to the pair in contact; products in contact; closed-shell steps only)

N#Cc1cc[c:3]([CH2:1][C:2](=O)F)cc1.[O-][N+]([O-])=[CH2:4] → N#Cc1cc[c:3]([C:2]([O-])(F)[CH2:1][CH2:4][N+](=O)[O-])cc1 (two become one): broken C1–C3; formed C1–C4, C2–C3; barrier 240 ± 5 kJ/mol   ΔE -37 ± 5 kJ/mol

---

C(C1CCC1)#[N:1].[O-][N+]([O-])=[CH2:2] → [O-]N([O-])[CH2:2][N+:1]#CC1CCC1 (addition): formed N1–C2; barrier 220 ± 3 kJ/mol   ΔE +172 ± 3 kJ/mol

N#C[CH:1]1[CH2:2]C[CH2:3]1.[O-][N+]([O-])=[CH2:4] → N#C[CH-:1][CH:3]1C[CH2:2]1.O=[N+]([O-])[CH3:4] (exchange): broken C1–C2, C3–H5; formed C2–C3, H5–C4; barrier 323 ± 4 kJ/mol   ΔE +87 ± 3 kJ/mol

---

C=CC[CH2:1]C(=O)F.C=C[O-:2] → C=CC/[CH:1]=C(/[O-])F.C=C[OH:2] (hydrogen transfer between molecules): broken C1–H3; formed H3–O2; barrier 24 ± 3 kJ/mol   ΔE +4 ± 3 kJ/mol

C=C[O-:4].O=C(F)[CH2:1][CH2:2]C=[CH2:3] → C=C[O:4][CH2:3]C=[CH2:2].[O-]C(F)=[CH2:1] (exchange): broken C1–C2; formed C3–O4; barrier 151 ± 3 kJ/mol   ΔE +69 ± 3 kJ/mol

C=C[O-:4].C=[CH:3][CH2:2][CH2:1]C(=O)F → C=C[OH:4].C=[C:3]=[CH2:2].[O-]C(F)=[CH2:1] (fragmentation): broken C1–C2, C3–H5; formed H5–O4; barrier 250 ± 3 kJ/mol   ΔE +125 ± 3 kJ/mol

---

C=C[O-:2].O=C(F)[CH2:1]c1ccco1 → C=C[OH:2].[O-]/C(F)=[CH:1]\c1ccco1 (hydrogen transfer between molecules): broken C1–H3; formed H3–O2; barrier 5 ± 4 kJ/mol   ΔE -53 ± 4 kJ/mol

C=C[O-:2].O=[C:1](F)Cc1ccco1 → C=C[O:2][C:1]([O-])(F)Cc1ccco1 (addition): formed C1–O2; barrier 5 ± 4 kJ/mol   ΔE -37 ± 4 kJ/mol

---

C=C[O-:4].O=C(F)[CH2:1][CH2:2][Cl:3] → C=C[OH:4].O=C(F)[CH:1]=[CH2:2].[Cl-:3] (loss of chloride): broken C1–H5, C2–Cl3; formed H5–O4; barrier 15 ± 3 kJ/mol   ΔE -26 ± 3 kJ/mol

C=C[O-:2].O=[C:1](F)CCCl → C=C[O:2][C:1]([O-])(F)CCCl (addition): formed C1–O2; barrier 17 ± 3 kJ/mol   ΔE -28 ± 3 kJ/mol

C=C[O-:3].O=C(F)C[CH2:1][Cl:2] → C=C[O:3][CH2:1]CC(=O)F.[Cl-:2] (substitution at carbon): broken C1–Cl2; formed C1–O3; barrier 53 ± 3 kJ/mol   ΔE -98 ± 3 kJ/mol

O=C(F)[CH2:1][CH2:2][Cl:3].[O-]C=[CH2:4] → O=C(F)[CH:1]=[CH2:2].O=C[CH3:4].[Cl-:3] (loss of chloride): broken C1–H5, C2–Cl3; formed H5–C4; barrier 56 ± 3 kJ/mol   ΔE -76 ± 3 kJ/mol

C=C[O-:4].O=[C:2]([CH2:1]CCl)[F:3] → C=C[O:4][CH2:1]CCl.[F-:3].[O+]#[C-:2] (loss of fluoride): broken C1–C2, C2–F3; formed C1–O4; barrier 231 ± 3 kJ/mol   ΔE +82 ± 3 kJ/mol

---

C=C[O-:2].O=C(F)[CH2:1]C1CO1 → C=C[OH:2].[O-]/C(F)=[CH:1]\C1CO1 (hydrogen transfer between molecules): broken C1–H3; formed H3–O2; barrier 18 ± 3 kJ/mol   ΔE -4 ± 3 kJ/mol

O=C(F)[CH2:1]C1CO1.[O-]C=[CH2:2] → O=C[CH3:2].[O-]/C(F)=[CH:1]\C1CO1 (hydrogen transfer between molecules): broken C1–H3; formed H3–C2; barrier 54 ± 3 kJ/mol   ΔE -33 ± 3 kJ/mol

C=C[O-:3].O=C(F)CC1[CH2:1][O:2]1 → C=C[O:3][CH2:1]C(CC(=O)F)[O-:2] (two become one): broken C1–O2; formed C1–O3; barrier 65 ± 3 kJ/mol   ΔE -34 ± 3 kJ/mol

C=C[O-:4].O=C(F)C[CH:1]1[CH2:2][O:3]1 → C=C[OH:4].O=C(F)C[C:1](=[CH2:2])[O-:3] (exchange): broken C1–H5, C2–O3; formed H5–O4; barrier 229 ± 9 kJ/mol   ΔE -91 ± 3 kJ/mol

C=C[O-:4].O=C(F)C[CH:1]1[CH2:2][O:3]1 → C=C[OH:4].O=C(F)C/[CH:1]=[CH:2]\[O-:3] (exchange): broken C1–O3, C2–H5; formed H5–O4; barrier 245 ± 9 kJ/mol   ΔE -91 ± 3 kJ/mol

C=C[O-:3].O=C(F)C[CH:1]1O[CH2:2]1 → C=C[O:3][CH2:2]O[CH-:1]CC(=O)F (two become one): broken C1–C2; formed C2–O3; barrier 275 ± 3 kJ/mol   ΔE +122 ± 3 kJ/mol

---

C=C[O-:2].N[CH2:1]C(=O)F → C=C[OH:2].N/[CH:1]=C(\[O-])F (hydrogen transfer between molecules): broken C1–H3; formed H3–O2; barrier 31 ± 2 kJ/mol   ΔE +16 ± 2 kJ/mol

---

C=C[O-:2].CN(C)[CH2:1]C(=O)F → C=C[OH:2].CN(C)/[CH:1]=C(\[O-])F (hydrogen transfer between molecules): broken C1–H3; formed H3–O2; barrier 29 ± 3 kJ/mol   ΔE +7 ± 3 kJ/mol

CN(C)C[C:1](=O)[F:2].[O-]C=[CH2:3] → CN(C)C[C:1](=O)[CH2:3]C=O.[F-:2] (substitution at carbon): broken C1–F2; formed C1–C3; barrier 50 ± 3 kJ/mol   ΔE -37 ± 3 kJ/mol

C=C[O-:4].C[N:2]([CH2:1]C(=O)F)[CH3:3] → C=C[OH:4].C[N:2]=[CH2:3].[O-]C(F)=[CH2:1] (fragmentation): broken C1–N2, C3–H5; formed H5–O4; barrier 187 ± 3 kJ/mol   ΔE +29 ± 3 kJ/mol